Substituent effects on [R]CC(=O)OC with silane (addition), computed (electronic energies, gas phase; relative to separate molecules; lowest routes found; from a machine-learned potential)

R = chloro: COC(=O)CCl.[SiH4] → COC(CCl)O[SiH3]

barrier, kcal/mol
COC(=O)Cc1ccc(F)cc1.[SiH4] → COC(Cc1ccc(F)cc1)O[SiH3]: 36.9 ± 0.9
COC(=O)Cc1ccc(OC)cc1.[SiH4] → COc1ccc(CC(OC)O[SiH3])cc1: 37.1 ± 1.0
COC(=O)CF.[SiH4] → COC(CF)O[SiH3]: 37.9 ± 0.5
CCC(=O)OC.[SiH4] → CCC(OC)O[SiH3]: 38.5 ± 0.5
COC(=O)CCl.[SiH4] → COC(CCl)O[SiH3]: 38.5 ± 0.5
COC(=O)C[SiH3].[SiH4] → COC(C[SiH3])O[SiH3]: 38.9 ± 0.5
COC(C)=O.[SiH4] → COC(C)O[SiH3]: 39.5 ± 0.5
COC(=O)CN(C)C.[SiH4] → COC(CN(C)C)O[SiH3]: 39.8 ± 0.7
COC(=O)CCC#N.[SiH4] → COC(CCC#N)O[SiH3]: 40.8 ± 0.7
COC(=O)CNC(C)=O.[SiH4] → COC(CNC(C)=O)O[SiH3]: 41.4 ± 0.7
COC(=O)CCF.[SiH4] → COC(CCF)O[SiH3]: 41.8 ± 0.6
COC(=O)CCO.[SiH4] → COC(CCO)O[SiH3]: 43.0 ± 0.6